Easiest reactions found, calculated (gas phase, no zero-point energy; products apart; machine-learned potential, ±0.8 kcal/mol)

reaction, reaction energy, barrier (kcal/mol)
CNC(OC)SCN>>C=N.CNC(S)OC,+23.5,44.2
CNC(OC)SCN>>CNC=O.CSCN,-11.8,73.3
C=CCN(C)C(=O)CC(N)=O>>C=CCN(C)C(=O)CC(=N)O,+14.8,48.2
C=CCN(C)C(=O)CC(N)=O>>C=CCN(C)C(=C)O.N=C=O,+42.9,48.5
C=CCN(C)C(=O)CC(N)=O>>C=CCN(C)/C(O)=C/C(N)=O,+7.8,59.8
C=CCN(C)C(=O)CC(N)=O>>C=CC.C=NC(=O)CC(N)=O,+26.7,60.1
C=CCN(C)C(=O)CC(N)=O>>CN1CCCO/C1=C\C(N)=O,+10.7,71.2
C=CCN(C)C(=O)CC(N)=O>>CN1CCCC(C(N)=O)C1=O,-24.2,94.5